Isomers by computed energy, kcal/mol (electronic energies, gas phase; best shapes found; ±0.5 kcal/mol)

isomer,energy
ClC1CCCCS1,0.0
C[C@H]1CC[C@@H](Cl)S1,0.1
C[C@H]1CC[C@H](Cl)S1,0.4
C=CCC(S)CCl,21.3
C=CCCC(S)Cl,22.7

---

isomer,energy
CCC(N)(CC=O)C[SiH2]F,0.0
CCC(N)(/C=C/O)C[SiH2]F,8.8
CCC(N)(/C=C\O)C[SiH2]F,10.6